Isomers by computed energy, kcal/mol (gas phase, electronic energies; best shapes found)

isomer,energy
CC(=O)Cc1cccnc1,0
C=C(O)Cc1cccnc1,11 ± 1
O=C1CC2=CCC=NC2C1,16 ± 1
C[C@@H]1C=C2C=CC=N[C@@H]2O1,33 ± 1

isomer,energy
CCc1ccccn1,0
C/C=C1\C=CC=CN1,23 ± 1
C[C@@H]1[C@H]2C=CC=CN12,47 ± 1
CCC1=NC=C=CC1,75 ± 1

isomer,energy
COCc1ccccn1,0
CO/C=C1\C=CCC=N1,24 ± 1
COCC1=NC=C=CC1,76 ± 1

isomer,energy
CC1(O)CCC=C1O[SiH3],0
C[C@@]1(O)CC[C@H]([SiH3])C1=O,10 ± 1
CCC([SiH3])C(=O)C(C)=O,17 ± 1
CC1(O)CCC([SiH3])=C1O,18 ± 1
C[C@@]12CC[C@H]([SiH3])[C@]1(O)O2,28 ± 1
CC(O)(C=O)CCC=[SiH2],53 ± 1

isomer,energy
C=C=C1N=CC(N(N)CBr)=N1,0
C=CC1=NC(N(N)CBr)=C=N1,41 ± 2
C=CC1=NC2=C([N-]1)N(CBr)[NH2+]2,54 ± 2

isomer,energy
CC(=O)Oc1ncccc1C(C)=O,0
CC(=O)O/C(C)=C1/C=CC=NC1=O,22 ± 1
CC(=O)C1(C(C)=O)C=CC=NC1=O,29 ± 1
CC(=O)Oc1[nH+][c-]ccc1C(C)=O,45 ± 1

isomer,energy
CC1=C(F)C(=N)PC1,0
C/C(CP)=C(\F)C#N,10 ± 1
CC1(C(F)=C=N)CP1,39 ± 1
C/C(=C/P)C(F)=C=N,41 ± 1

isomer,energy
O=CC(Cl)O/C=N\O,0
O=N[C@@H]1OC[C@@H](Cl)O1,7 ± 1
O=CCOC(Cl)N=O,18 ± 1
[O-][NH+]1C2OC(Cl)C1O2,36 ± 1

isomer,energy
CC1=CB(O)CC1F,0
C=C1CB(O)CC1F,8 ± 1
C=C1C(F)C[BH-]2[OH+]C21,64 ± 1
CC12C(F)C[BH-]3C1[O+]32,66 ± 1

isomer,energy
C[C@@H]1CC(=O)[C@@H](O)C[C@H]1S,0
C/C=C1/C[C@@H](O)[C@@](C)(O)S1,9 ± 1
C[C@@H]1C[C@@H](O)[C@@H](O)CC1=S,9 ± 1
C[C@@H]1C(=S)C[C@H](O)[C@@]1(C)O,11 ± 1
C=C(O)[C@@H]1C[C@@H](S)[C@H](C)O1,21 ± 1
C=C1O[C@@](S)(CC)C[C@H]1O,21 ± 1
C=C(O)C(O)C/C(S)=C/C,30 ± 1